Calculated reactions, lowest barriers found (gas phase, electronic energies)

From CC1=COC=C=C1CN=O

| product | barrier (kcal/mol) | reaction energy (kcal/mol) | kind |
|---|---|---|---|
| C#C/C(CN=O)=C(/C)C=O | 12.8 ± 0.7 | -18.1 ± 0.7 | ring opening |
| CC1=COC=C/C1=C\N=O | 34.5 ± 0.7 | -55.7 ± 2.1 | [1,3] hydrogen shift |
| CC1=C(CN=O)C#COC1 | 77.8 ± 0.8 | 38.8 ± 0.7 | [1,5] hydrogen shift |